Loss of carbon dioxide, calculated (gas phase, no zero-point energy; products apart; closed-shell steps only)

(barrier, reaction energy; eV)
C=Cc1cccc(C(=O)O)c1 → C=Cc1ccccc1.O=C=O: 3.23 ± 0.02, -0.10 ± 0.02
O=C(O)/C=C\c1cccc(O)c1 → C=Cc1cccc(O)c1.O=C=O: 2.79 ± 0.02, -0.31 ± 0.02
COC([O-])=C=[N+]=O → O=C=O.[C-]#[N+]OC: 3.34 ± 0.02, +0.13 ± 0.02
O=C(O)C/C=C/c1cccc([SiH3])c1 → C/C=C/c1cccc([SiH3])c1.O=C=O: 3.26 ± 0.04, -0.25 ± 0.04
C=Cc1cccc(CC(=O)O)c1 → C=Cc1cccc(C)c1.O=C=O: 3.23 ± 0.02, -0.26 ± 0.02
NC(=O)c1cccc(/C=C/C(=O)O)c1 → C=Cc1cccc(C(N)=O)c1.O=C=O: 3.03 ± 0.04, -0.08 ± 0.04